Lowest calculated barriers found (gas phase, electronic energies; reactants and products apart; from a machine-learned potential)

Reactant: CCC(O)/C(OC)=C(/C)O
Product: CC/C=C(/OC)C(C)=O.O
Barrier: 1.56 ± 0.02 eV
Reaction energy: +0.01 ± 0.02 eV

Reactant: CCC(O)/C(OC)=C(/C)O
Product: CC.CO/C(=C/O)C(C)=O
Barrier: 2.91 ± 0.02 eV
Reaction energy: +0.13 ± 0.02 eV

Reactant: CCC(O)/C(OC)=C(/C)O
Product: CCC(O)C(=O)C(C)(C)O
Barrier: 3.33 ± 0.09 eV
Reaction energy: -1.07 ± 0.02 eV

Reactant: CCC(O)/C(OC)=C(/C)O
Product: CCC(O)=C=C(C)O.CO
Barrier: 3.86 ± 0.02 eV
Reaction energy: +1.13 ± 0.02 eV

Reactant: CCC(O)/C(OC)=C(/C)O
Product: C.CCC(O)C(=C=O)OC
Barrier: 4.14 ± 0.02 eV
Reaction energy: +1.10 ± 0.02 eV

* * *

Reactant: CSCN.O=C(S)CCF
Product: CSCNC(=O)CCF.S
Barrier: 1.22 ± 0.03 eV
Reaction energy: -0.57 ± 0.03 eV

Reactant: CSCN.O=C(S)CCF
Product: CSC(N)C(=O)CCF.S
Barrier: 2.74 ± 0.03 eV
Reaction energy: +0.04 ± 0.03 eV

* * *

Reactant: CC(=O)O[C@@H](C)[C@](O)(F)C=O
Product: C[C@@H]1O[C@@](C)(O)O[C@@]1(F)C=O
Barrier: 1.82 ± 0.03 eV
Reaction energy: +0.37 ± 0.03 eV

Reactant: CC(=O)O[C@@H](C)[C@](O)(F)C=O
Product: C=CC(O)(F)C=O.CC(=O)O
Barrier: 2.49 ± 0.03 eV
Reaction energy: +0.85 ± 0.03 eV

Reactant: CC(=O)O[C@@H](C)[C@](O)(F)C=O
Product: CC(=O)OC(C)C(O)=C=O.F
Barrier: 3.07 ± 0.03 eV
Reaction energy: +1.18 ± 0.03 eV

Reactant: CC(=O)O[C@@H](C)[C@](O)(F)C=O
Product: C.C[C@@H]1OC(=O)O[C@@]1(F)C=O
Barrier: 3.81 ± 0.03 eV
Reaction energy: +0.38 ± 0.03 eV

Reactant: CC(=O)O[C@@H](C)[C@](O)(F)C=O
Product: CC(=O)O/C(C)=C(\F)C=O.O
Barrier: 3.88 ± 0.03 eV
Reaction energy: +1.10 ± 0.03 eV

Reactant: CC(=O)O[C@@H](C)[C@](O)(F)C=O
Product: C=O.CC(=O)OC(C)C(=O)F
Barrier: 4.14 ± 0.03 eV
Reaction energy: +0.55 ± 0.03 eV